Calculated relative energies of isomers, kcal/mol (electronic energies, gas phase; best shapes found; ±0.6 kcal/mol)

isomer,energy
CC=C=NC(F)CC(=O)C=S,0.0
CC=C=NC(F)/C=C(/O)C=S,4.1
CC=C=NC(F)/C=C/OC=S,11.4
CC=C=N[C@@H](F)/C=C1/O[C@H]1S,32.8

---

isomer,energy
S=CC(Cl)(Cl)C1=NOC1,0.0
C=C(N=O)C(Cl)(Cl)C=S,2.7
ClC1(Cl)CSN2OC=C21,8.9

---

isomer,energy
C/C=C(\C)CCC#N,0.0
C=C1CCC(=N)C1C,1.8
C/C=C(\C)CC=C=N,27.2
C=C=NC(C)C(=C)C,29.8

---

isomer,energy
CSC(C)(C=O)CCO,0.0
CSC1(C)CCOOC1,52.6
C=CC(C)(C[OH+][O-])SC,110.7